Calculated reaction path (electronic energies, gas phase; ±3 kJ/mol)

CNC1=C(SN)CNC1 → C/N=C1\CNCC1=S.N (loss of ammonia)

Reactant (Å):
C 1.761 -1.785 0.089
N 0.843 -0.955 -0.671
C 0.325 0.172 -0.068
C -0.834 0.801 -0.341
S -2.065 0.376 -1.495
N -2.066 -1.350 -1.415
C -1.025 1.961 0.612
N 0.291 2.138 1.249
C 1.019 0.873 1.075
H 2.627 -1.202 0.395
H 1.309 -2.226 0.983
H 2.115 -2.590 -0.550
H 0.112 -1.487 -1.122
H -2.868 -1.673 -0.890
H -2.136 -1.708 -2.358
H -1.786 1.723 1.361
H -1.330 2.888 0.125
H 0.787 2.846 0.727
H 0.968 0.270 1.987
H 2.074 1.063 0.872

Transition state (Å), 120 kJ/mol above it:
C 1.755 -1.720 -0.097
N 0.642 -0.965 -0.644
C 0.388 0.221 -0.140
C -0.722 0.994 -0.519
S -1.719 0.441 -1.746
N -1.826 -1.406 -1.264
C -1.044 1.933 0.629
N 0.263 2.120 1.289
C 0.992 0.860 1.099
H 2.600 -1.083 0.174
H 1.462 -2.281 0.796
H 2.105 -2.438 -0.836
H -0.702 -1.476 -1.014
H -2.455 -1.581 -0.492
H -2.085 -1.953 -2.075
H -1.747 1.499 1.348
H -1.441 2.897 0.318
H 0.754 2.834 0.766
H 0.838 0.203 1.960
H 2.064 1.038 1.013

Product (Å), at +7 kJ/mol:
C 1.608 -1.597 0.127
N 0.657 -0.755 -0.566
C 0.347 0.370 -0.067
C -0.708 1.245 -0.660
S -1.580 0.959 -1.989
N -1.755 -2.740 -0.719
C -0.810 2.438 0.263
N 0.459 2.495 0.997
C 0.871 1.097 1.164
H 2.094 -1.130 0.986
H 1.071 -2.483 0.466
H 2.365 -1.926 -0.582
H -1.108 -2.056 -1.100
H -1.569 -3.614 -1.195
H -2.680 -2.453 -1.009
H -1.626 2.265 0.969
H -1.015 3.362 -0.270
H 1.142 2.959 0.410
H 0.407 0.684 2.063
H 1.949 1.021 1.276

Bond lengths, start to saddle to product (Å; atoms in order): N2–H13 1.01, 1.48, 2.26; S5–N6 1.73, 1.91, 3.91; N6–H13 2.20, 1.15, 1.02


NN[C@H]1C=N[C@]12CCS2 → NN/C=C/N=C1/CCS1 (ring opening)

Reactant (Å):
N -2.121 -1.112 1.072
N -1.678 -1.158 -0.281
C -0.242 -1.131 -0.410
C 0.300 -1.129 -1.815
N 0.840 0.041 -1.833
C 0.382 0.290 -0.431
C 1.433 0.814 0.547
C 0.918 2.261 0.570
S -0.677 1.746 -0.186
H -2.086 -0.140 1.352
H -1.475 -1.621 1.671
H -2.059 -1.997 -0.695
H 0.271 -1.816 0.284
H 0.303 -1.850 -2.624
H 2.457 0.684 0.204
H 1.311 0.337 1.519
H 0.811 2.716 1.549
H 1.465 2.923 -0.094

Transition state (Å), 111 kJ/mol above it:
N -2.365 -1.925 1.113
N -1.792 -1.252 0.020
C -0.449 -1.208 -0.212
C 0.150 -1.226 -1.514
N 1.160 -0.379 -1.513
C 0.795 0.419 -0.444
C 1.791 1.255 0.339
C 0.984 2.568 0.305
S -0.437 1.739 -0.506
H -2.237 -1.366 1.945
H -1.905 -2.817 1.248
H -2.424 -1.114 -0.747
H 0.175 -1.526 0.613
H -0.152 -1.818 -2.371
H 2.751 1.299 -0.176
H 1.957 0.888 1.351
H 0.725 2.981 1.275
H 1.420 3.337 -0.326

Product (Å), at -64 kJ/mol:
N -2.945 -2.509 0.495
N -2.395 -1.609 -0.463
C -1.136 -1.084 -0.163
C -0.096 -1.082 -1.013
N 1.147 -0.488 -0.756
C 1.220 0.636 -0.193
C 2.426 1.451 0.194
C 1.624 2.727 0.527
S 0.019 1.857 0.339
H -3.448 -1.963 1.180
H -2.203 -3.010 0.974
H -2.425 -2.047 -1.371
H -1.054 -0.647 0.825
H -0.162 -1.602 -1.961
H 3.156 1.551 -0.608
H 2.918 1.033 1.070
H 1.770 3.120 1.528
H 1.733 3.521 -0.206

Bond lengths, start to saddle to product (Å; atoms in order): C3–C6 1.55, 2.06, 2.92


ClC1=CC2CC2=C1 → C=C1C=CC(Cl)=C1 (ring opening)

Reactant (Å):
Cl -1.907 0.197 -2.534
C -0.743 0.028 -1.275
C 0.127 1.014 -0.868
C 0.927 0.480 0.213
C 0.371 -0.119 1.640
C 0.419 -0.886 0.428
C -0.657 -1.101 -0.416
H 0.318 1.936 -1.393
H 1.956 0.776 0.342
H 1.210 -0.097 2.323
H -0.586 0.175 2.055
H -1.430 -1.842 -0.296

Transition state (Å), 3 kJ/mol above it:
Cl -1.842 0.101 -2.594
C -0.709 -0.008 -1.302
C 0.159 1.013 -0.931
C 0.922 0.545 0.171
C 0.296 -0.164 1.717
C 0.412 -0.800 0.471
C -0.630 -1.089 -0.409
H 0.351 1.913 -1.492
H 1.885 0.932 0.456
H 1.163 0.007 2.341
H -0.671 0.025 2.172
H -1.369 -1.866 -0.298

Product (Å), at -180 kJ/mol:
Cl -1.730 0.058 -2.774
C -0.769 0.126 -1.358
C 0.388 1.022 -1.229
C 0.918 0.835 -0.003
C 0.334 -0.654 1.930
C 0.122 -0.188 0.691
C -0.940 -0.595 -0.231
H 0.721 1.693 -2.004
H 1.776 1.332 0.421
H 1.153 -0.281 2.530
H -0.306 -1.409 2.364
H -1.701 -1.330 -0.033

Changing bonds at start, saddle and product (Å; atoms numbered as listed): C4–C5 1.64, 1.81, 2.51